Computed reactions and barriers (gas phase, electronic energies; reactants and products apart; ±0.6 kcal/mol)

CO[C:1](CC(=O)O)=[O:2].[FH:3] → CO[C:1](CC(=O)O)([OH:2])[F:3] (addition): broken F3–H4; formed C1–F3, O2–H4; barrier 32.4 kcal/mol; reaction energy -2.1 kcal/mol

COC(=O)C[C:1](O)=[O:2].[FH:3] → COC(=O)C[C:1](O)([OH:2])[F:3] (addition): broken F3–H4; formed C1–F3, O2–H4; barrier 34.8 kcal/mol; reaction energy -3.8 kcal/mol

C[O:2][C:1](=O)CC(=O)O.[FH:3] → C[OH:2].O=C(O)C[C:1](=O)[F:3] (exchange): broken C1–O2, F3–H4; formed C1–F3, O2–H4; barrier 39.9 kcal/mol; reaction energy 12.4 kcal/mol

COC(=O)C[C:1](=O)[OH:2].[FH:3] → COC(=O)C[C:1](=O)[F:3].[OH2:2] (exchange): broken C1–O2, F3–H4; formed C1–F3, O2–H4; barrier 41.4 kcal/mol; reaction energy 7.3 kcal/mol

O=C(O)CC(=O)[O:1][CH3:2].[FH:3] → O=C(O)CC(=O)[OH:1].[CH3:2][F:3] (exchange): broken O1–C2, F3–H4; formed O1–H4, C2–F3; barrier 70.3 kcal/mol; reaction energy 4.2 kcal/mol

O[C:1](CC1CC1)=[O:2].[FH:3] → O[C:1](CC1CC1)([OH:2])[F:3] (addition): broken F3–H4; formed C1–F3, O2–H4; barrier 31.9 kcal/mol; reaction energy -0.6 kcal/mol

O=[C:1](CC1CC1)[OH:2].[FH:3] → O=[C:1](CC1CC1)[F:3].[OH2:2] (exchange): broken C1–O2, F3–H4; formed C1–F3, O2–H4; barrier 38.5 kcal/mol; reaction energy 5.5 kcal/mol

O=C(O)C[CH:1]1C[CH2:2]1.[FH:3] → O=C(O)C[CH:1](C[CH3:2])[F:3] (two become one): broken C1–C2, F3–H4; formed C1–F3, C2–H4; barrier 60.5 kcal/mol; reaction energy -22.4 kcal/mol

O=C(O)C[CH:1]1C[CH2:2]1.[FH:3] → O=C(O)C[CH2:1]C[CH2:2][F:3] (two become one): broken C1–C2, F3–H4; formed C1–H4, C2–F3; barrier 68.7 kcal/mol; reaction energy -19.7 kcal/mol